Calculated barriers (gas phase, no zero-point energy; relative to separate molecules)

Reactions of C=C=C(Br)PS.Oc1nccs1

| product | barrier (eV) | kind |
|---|---|---|
| C=C(/C(Br)=P/S)C1CSC(O)=N1 | 1.38 ± 0.04 | addition |
| C=C=C(Br)PSC1(O)N=CCS1 | 1.57 ± 0.04 | addition |
| C#C[C@](Br)(PS)[C@]1(O)NC=CS1 | 1.73 ± 0.04 | addition |
| C/C(Oc1nccs1)=C(/Br)PS | 2.11 ± 0.04 | addition |


Reactions of O=C(F)SSF.ON1C=CN1

| product | barrier (eV) | kind |
|---|---|---|
| ON1N=C[C@H]1[C@@](O)(F)SSF | 1.51 ± 0.03 | addition |


Reactions of CCCC1=C(C)OC1

| product | barrier (eV) | kind |
|---|---|---|
| C=C(CCC)C(C)=O | 1.25 ± 0.01 | ring opening |
| C=C.C=C1COC1C | 2.74 ± 0.02 | loss of ethylene |
| CCCC1[CH-][O+]=C1C | 2.91 ± 0.01 | [1,2] hydrogen shift |
| C=O.CC#CCCC | 3.30 ± 0.02 | retro-[2+2] cycloaddition |